Lowest calculated barriers found (gas phase, no zero-point energy; reactants and products apart; closed-shell steps only; from a machine-learned potential)

reactant: CC1(C)BC1.ClC(Br)=C1CC1
product: C=C(C)C.ClC(Br)=C1CBC1
barrier: 30 ± 3 kJ/mol
reaction energy: -144 ± 3 kJ/mol

reactant: CC1(C)BC1.ClC(Br)=C1CC1
product: CC(C)CBC1C/C1=C(/Cl)Br
barrier: 31 ± 3 kJ/mol
reaction energy: -210 ± 3 kJ/mol


reactant: NCNC1=CCC(Br)CO1
product: C=N.N=C1CCC(Br)CO1
barrier: 183 ± 3 kJ/mol
reaction energy: +72 ± 3 kJ/mol

reactant: NCNC1=CCC(Br)CO1
product: C=NC1=CCC(Br)CO1.N
barrier: 225 ± 3 kJ/mol
reaction energy: +62 ± 3 kJ/mol

reactant: NCNC1=CCC(Br)CO1
product: Br.NCNC1=CC=CCO1
barrier: 238 ± 3 kJ/mol
reaction energy: +75 ± 3 kJ/mol

reactant: NCNC1=CCC(Br)CO1
product: Br.NCNC1=CCC=CO1
barrier: 259 ± 3 kJ/mol
reaction energy: +85 ± 3 kJ/mol

reactant: NCNC1=CCC(Br)CO1
product: NC/N=C1/CCC(Br)CO1
barrier: 265 ± 3 kJ/mol
reaction energy: -18 ± 3 kJ/mol

reactant: NCNC1=CCC(Br)CO1
product: C=N.NC1=CCC(Br)CO1
barrier: 279 ± 3 kJ/mol
reaction energy: +83 ± 3 kJ/mol

reactant: NCNC1=CCC(Br)CO1
product: NC[N-]C1=CCC(Br)C[OH+]1
barrier: 295 ± 3 kJ/mol
reaction energy: +279 ± 3 kJ/mol


reactant: CC(O)N1C(=O)SN1O
product: CC(O)/N=N/O.O=C=S
barrier: 140 ± 9 kJ/mol
reaction energy: -98 ± 3 kJ/mol

reactant: CC(O)N1C(=O)SN1O
product: CC(O)N=C=O.ON=S
barrier: 151 ± 3 kJ/mol
reaction energy: -6 ± 3 kJ/mol

reactant: CC(O)N1C(=O)SN1O
product: CC(O)NC(=O)SN=O
barrier: 165 ± 3 kJ/mol
reaction energy: -105 ± 3 kJ/mol

reactant: CC(O)N1C(=O)SN1O
product: CC(O)N(N=S)C(=O)O
barrier: 181 ± 9 kJ/mol
reaction energy: -159 ± 3 kJ/mol

reactant: CC(O)N1C(=O)SN1O
product: C=CO.OC1=NN(O)S1
barrier: 237 ± 3 kJ/mol
reaction energy: +178 ± 3 kJ/mol


reactant: CP(S)CC=S.Nc1no[nH][nH]o1
product: CP(S)CCSn1o[nH][nH]oc1=N
barrier: 186 ± 4 kJ/mol
reaction energy: +3 ± 4 kJ/mol


reactant: C=C(C(=O)Cl)N1C=C1/N=C/C
product: C=C(/N=C\[C]/N=C\C)C(=O)Cl
barrier: 36 ± 3 kJ/mol
reaction energy: -102 ± 3 kJ/mol

reactant: C=C(C(=O)Cl)N1C=C1/N=C/C
product: C=C(C(=O)Cl)C(C)/N=C1C=N/1
barrier: 205 ± 9 kJ/mol
reaction energy: -107 ± 3 kJ/mol


reactant: C[C@H]1NCC(O)(O)[C@@]1(S)Cl
product: C[C@H]1NCC(=O)[C@@]1(S)Cl.O
barrier: 195 ± 3 kJ/mol
reaction energy: +30 ± 3 kJ/mol

reactant: C[C@H]1NCC(O)(O)[C@@]1(S)Cl
product: CC1NCC(O)(O)C1=S.Cl
barrier: 199 ± 3 kJ/mol
reaction energy: +50 ± 3 kJ/mol

reactant: C[C@H]1NCC(O)(O)[C@@]1(S)Cl
product: C[C@@H](NCC(=O)O)[C@H](S)Cl
barrier: 292 ± 3 kJ/mol
reaction energy: -26 ± 3 kJ/mol

reactant: C[C@H]1NCC(O)(O)[C@@]1(S)Cl
product: C[C@H]1NC=C(O)[C@@]1(S)Cl.O
barrier: 295 ± 3 kJ/mol
reaction energy: +74 ± 3 kJ/mol

reactant: C[C@H]1NCC(O)(O)[C@@]1(S)Cl
product: CC1=C(Cl)C(O)(O)CN1.S
barrier: 296 ± 9 kJ/mol
reaction energy: +63 ± 3 kJ/mol

reactant: C[C@H]1NCC(O)(O)[C@@]1(S)Cl
product: C=CC(S)(Cl)C(O)(O)CN
barrier: 296 ± 3 kJ/mol
reaction energy: +48 ± 3 kJ/mol

reactant: C[C@H]1NCC(O)(O)[C@@]1(S)Cl
product: CN[C@H](C)[C@](S)(Cl)C(=O)O
barrier: 346 ± 3 kJ/mol
reaction energy: -8 ± 3 kJ/mol


reactant: O=C(N[SiH3])C(=C=S)C#CCl
product: [SiH3]NC1=C2C(=S)C2=C(Cl)O1
barrier: 213 ± 3 kJ/mol
reaction energy: +170 ± 3 kJ/mol

reactant: O=C(N[SiH3])C(=C=S)C#CCl
product: O=C1N[SiH2]C(=S)C1=C=CCl
barrier: 218 ± 3 kJ/mol
reaction energy: -116 ± 3 kJ/mol

reactant: O=C(N[SiH3])C(=C=S)C#CCl
product: O=C=N[SiH3].S=C=C=C=CCl
barrier: 235 ± 3 kJ/mol
reaction energy: +40 ± 3 kJ/mol

reactant: O=C(N[SiH3])C(=C=S)C#CCl
product: O=C1N[SiH2]C(Cl)=C=C1C=S
barrier: 254 ± 3 kJ/mol
reaction energy: -56 ± 3 kJ/mol

reactant: O=C(N[SiH3])C(=C=S)C#CCl
product: [SiH3]/[NH+]=C1\OC(Cl)=C=C=C1[S-]
barrier: 290 ± 3 kJ/mol
reaction energy: +179 ± 3 kJ/mol

reactant: O=C(N[SiH3])C(=C=S)C#CCl
product: [SiH3]/N=C1\OC(Cl)=CC1=C=S
barrier: 525 ± 3 kJ/mol
reaction energy: -58 ± 3 kJ/mol


reactant: CC(=C=NC#CS)ONCl
product: CC(=C=[N+]=C=C[S-])ONCl
barrier: 185 ± 3 kJ/mol
reaction energy: +6 ± 3 kJ/mol